Loss of water, calculated (gas phase, no zero-point energy; products apart; closed-shell steps only; machine-learned potential, ±0.6 kcal/mol)

(barrier, reaction energy; kcal/mol)
CCB(C)C(O)/C=C\NN>>CCB(C)/C=C/C=N/N.O  32.6  -3.8
CCN/C(C)=C(/N)CO>>C=C(N)/C(C)=N/CC.O  35.7  -0.8
CC[C@](O)(Cl)C[C@](O)(S)N=N>>CCC(O)(Cl)CC(=S)N=N.O  36.4  +13.1
CC(=O)/N=C1/CC1O>>CC(=O)N=C1C=C1.O  58.7  +19.7
NCC(=O)NCO>>C=NC(=O)CN.O  62.1  +27.3
CCOC(C)(N)CCPO>>CCOC(C)(N)CC=P.O  69.4  +32.4
[N-]=[N+]=NCCCCO>>C=CCCN=[N+]=[N-].O  70.7  +11.8
C=C=C(SC)C(C)(C)O>>C=C=C(SC)C(=C)C.O  71.2  +12.9
CN1SCCC1CO>>C=C1CCSN1C.O  72.9  +8.9
CNN1CCC(O)C1>>CNN1C=CCC1.O  73.1  +8.6
CCC[C@H](CO)[C@](C)(N)F>>C=C(CCC)C(C)(N)F.O  74.9  +12.6
C/C(O)=C\NC[SiH3]>>CC#CNC[SiH3].O  79.1  +28.6
C/C(O)=C\NC[SiH3]>>C=C=CNC[SiH3].O  81.0  +28.6
CC1=C[C@](O)(F)[C@@H]1C>>CC1=CC(F)=C1C.O  87.6  +55.6
CCO/C(C#N)=C(\C)O>>C=C=C(C#N)OCC.O  88.4  +34.8